Isomers by computed energy, kJ/mol (electronic energies, gas phase; best shapes found)

isomer,energy
C#CC[C@H]1C=C[C@@H]([SiH3])C=C1,0
C=C=C[C@@H]1C=CC=C[C@@H]1[SiH3],3 ± 3
C#CC[C@@H]1[C@@H]2C=C([SiH3])C[C@@H]21,43 ± 3
[SiH3][C@@H]1C=C[C@@H]2C=C=C[C@@H]2C1,143 ± 9

isomer,energy
CCN1CNCNCC1(C)C,0
CCN1N(C)CNCC1(C)C,80 ± 3
CC[NH+]1N(C)[CH-]NCC1(C)C,373 ± 3

isomer,energy
N[C@H]1C=C[C@@H](c2ccncc2)C=C1,0
NC1=C[C@@H]2[C@H](C1)[C@@H]2c1ccncc1,19 ± 4
C=CC(/C=C\C=N)c1ccncc1,81 ± 4

isomer,energy
C/C=C(C)/C(=C\C)SC,0
C=C/C(SC)=C(/C)CC,6 ± 3
C=[S+][C-](CC)/C(C)=C/C,125 ± 3

isomer,energy
CCC[Si]1(C)C=C1O,0
CCC[Si]1(C)CC1=O,6 ± 2
C=C(O)/[Si](C)=C/CC,39 ± 2

isomer,energy
C[C@@H]1COC[C@@H](O)C1,0
C[C@@H]1COC[C@@H]1CO,35 ± 1
COCC(C)/C=C/O,99 ± 1
CO[C@@H]1[C@@H](C)[C@H]1CO,139 ± 1